Calculated reactions (electronic energies, gas phase; ±0.5 kcal/mol)

From CCC(=S)N=C=S

| product | barrier (kcal/mol) |
|---|---|
| CC=C=S.N#CS | 47 |
| CC1S/C1=N/C=S | 59 |
| C/C=C(/S)N=C=S | 59 |
| C=C.S=C=NC=S | 62 |
| C/C=C(\S)N=C=S | 64 |
| S=C1CCC(S)=N1 | 73 |